Substitution at carbon, calculated (gas phase, no zero-point energy; relative to the pair in contact; products in contact; closed-shell steps only; machine-learned potential, ±0.8 kcal/mol)

(barrier, reaction energy; kcal/mol)
COC(=O)OCCl.C[S-] | COC(=O)OCSC.[Cl-] | 10.2 | -32.3
COC(=O)OCCO.C[S-] | CSC.O=C([O-])OCCO | 10.7 | -31.4
C#CCCOC(=O)OC.[Cl-] | C#CCCOC(=O)[O-].CCl | 17.6 | 0.8
CC#CCOC(=O)OC.[Cl-] | CC#CCOC(=O)[O-].CCl | 18.0 | 1.6
COCCOC(=O)OC.O=N[O-] | COC(=O)[O-].COCCON=O | 21.8 | -9.4
COC(=O)OCS(C)(=O)=O.[Br-] | CBr.CS(=O)(=O)COC(=O)[O-] | 58.5 | 4.6
COC(=O)OCC(C)C.[C-]#N | CC(C)CC#N.COC(=O)[O-] | 61.6 | -32.3
COC(=O)OCC1CC1.[Br-] | CBr.O=C([O-])OCC1CC1 | 64.3 | 11.2
COC(=O)OCC(F)(F)F.[Br-] | COC(=O)OCBr.F[C-](F)F | 70.6 | 65.1
COC(=O)OCNC(C)=O.[Cl-] | CC(=N)[O-].COC(=O)OCCl | 95.2 | 51.1